Loss of hydrogen sulfide: 12 computed examples (gas phase, no zero-point energy; closed-shell steps only)

barrier in kJ/mol
CC(C)OC(C)(N)S → CC(=N)OC(C)C.S: 134 ± 2
C#CC(N)(S)C=C → C#CC(=N)C=C.S: 145 ± 2
NCNC(S)Cl → NC/N=C\Cl.S: 188 ± 2
C[C@@H](Br)[C@@H](O)S → CC(Br)C=O.S: 210 ± 2
N#CN(CC=S)C(S)CP → N#CN(/C=C/P)CC=S.S: 246 ± 3
CC(O)C(=N)S → CC(O)C#N.S: 249 ± 2
N#CCC#CCS → C=C=C=CC#N.S: 265 ± 2
CO[C@@]1(S)CCC2=C[C@H]21 → COC1=C2C=C2CC1.S: 266 ± 3
C[C@@H](S)[C@](C)(N)[C@@H](C)CCO → C=C[C@](C)(N)[C@@H](C)CCO.S: 283 ± 3
C=C[C@@H](O)C[C@H](C)S → C=CC(O)/C=C/C.S: 295 ± 2
C[C@@H](S)[C@@H](C)CO[SiH3] → C=CC(C)CO[SiH3].S: 300 ± 2
C[C@@]1(CO)C[C@@H]1CS → C=C1CC1(C)CO.S: 342 ± 9